[R]C1=CC(=O)OC1=O with methylamine (addition): computed barriers for 6 substituents R (gas phase, electronic energies; relative to separate molecules; closed-shell steps only; lowest routes found; machine-learned potential, ±0.04 eV)

R = ethyl: CCC1=CC(=O)OC1=O.CN → CCC1(NC)C=C(O)OC1=O

| R | barrier (eV) | reaction energy (eV) |
|---|---|---|
| ethyl | 2.84 | 0.39 |
| acetoxy | 2.53 | -0.04 |
| methoxycarbonyl | 2.78 | 0.03 |
| dimethylphosphino | 2.91 | 0.20 |
| propynyl | 2.91 | 0.37 |
| methylsulfonyl | 2.37 | -0.28 |